Computed reactions and their energies (electronic energies, gas phase; reactants and products apart; closed-shell steps only; from a machine-learned potential, ±0.03 eV)

product, reaction energy (eV)

Start: CO[C@](C)(CCO)[C@@H](C)CO
C=C[C@@](C)(OC)[C@@H](C)CO.O	0.60
C=O.CCC(C)(CCO)OC	0.64


Start: N#CP1OCC=C=C1S
N#CP1=[O+]CC=CC=1[S-]	-1.53
C#C/C(S)=P\C#N.C=O	1.33
N#CP1OCC=C1C=S	-1.46
N=C=POCC=C=C=S	1.30
N=C1C2=CC[O+]=P1=C2[S-]	1.01
C#N.C1=CCOP2SC=12	0.87
N#CP1OCCC1=C=S	-1.36


Start: C#CC(=O)OC1(C)CC1
C#CC(=O)OCC(=C)C	-0.28
C#CC(=O)O.C=C1CC1	1.21
C[C@]12C[C@H]1CC(=C=O)O2	-0.16


Start: CCSC(OC)/C(C)=C/O
CC=S.CO/C=C(\C)CO	1.04
C=O.CCS/C=C(\C)CO	0.55
C=C.COC(S)/C(C)=C/O	1.14
C/C(C=O)=C\O.CCSC	-0.10


Start: CC(O)C(=C=S)CCO
CC(O)C1=C(S)OCC1	-0.49
CC=O.OCCC#CS	1.23
C[C@H](O)[C@]1(C=S)C[C@@H]1O	0.07
C/C=C(/CCO)C(O)=S	-0.76
C=C(C=S)C(C)O.C=O	0.66
C[C@H](O)[C@H]1CCOC1=S	-1.10
C=CC(=C=S)CCO.O	0.53
C[C@H]1OC(=S)[C@H]1CCO	-0.47


Start: C[BH2-]N/C=[NH+]\C(C)=O
C[BH2-]/[NH+]=C/N=C(\C)O	0.27
C[BH-]1[NH2+]C1NC(C)=O	-0.40
C=C=O.C[BH2-][NH2+]C=N	1.76
C.C[BH2-]N/C=N\C#[O+]	0.57


Start: CC#C[C@](C)(S)[C@H](C)CO
C/C=C1/S[C@]1(C)[C@H](C)CO	-0.54
C/C=C1/OC[C@@H](C)[C@@]1(C)S	-1.09
CC1=C(S)[C@@H](C)[C@H](O)[C@H]1C	-1.57
CC1OCC(C)C2(C)[SH+][C-]12	1.32


Start: ClCS[SiH2]Cl.O=C(F)F
FC(F)(O[SiH2]Cl)SCCl	-0.54
FC(F)(Cl)O[SiH2]SCCl	0.03
F[SiH2]Cl.O=C(F)SCCl	-1.14
FC(F)O[SiH](Cl)SCCl	-1.73
F[SiH](Cl)SCCl.O=CF	-1.92